Computed barriers for different R in [R]CC(=O)OC with hydrogen sulfide (addition) (gas phase, no zero-point energy; relative to separate molecules; lowest routes found; machine-learned potential)

R = dimethylphosphino: COC(=O)CP(C)C.S → COC(O)(S)CP(C)C

| R | barrier (kcal/mol) | reaction energy (kcal/mol) |
|---|---|---|
| H | 37.2 ± 0.4 | 7.5 ± 0.4 |
| 2-furyl | 38.2 ± 0.8 | 5.2 ± 0.8 |
| phenyl | 39.3 ± 0.8 | 5.5 ± 0.8 |
| 4-methylphenyl | 39.4 ± 0.9 | 6.1 ± 0.9 |
| 2-hydroxyethyl | 39.4 ± 0.6 | 8.4 ± 0.6 |
| dimethylphosphino | 39.5 ± 0.6 | 6.7 ± 0.6 |
| cyano | 39.9 ± 0.6 | 5.0 ± 0.6 |